Loss of hydrogen chloride, calculated (electronic energies, gas phase; products apart; closed-shell steps only; ±0.02 eV)

(barrier, reaction energy; eV)
C/C(Cl)=C(\Cl)C(C)O>>CC(O)C1=C(Cl)C1.Cl  3.68  2.29
C[C@@H](O)[C@](N)(Cl)Br>>C/C(O)=C(/N)Br.Cl  1.58  0.59
C/C(S)=C(/NN)NCl>>C=C(S)C(=N)NN.Cl  0.78  -0.87
O=C=C(Cl)NCBr>>Cl.O=C=C=NCBr  2.35  1.43
OCC(Cl)(Cl)C=S>>Cl.O/C=C(\Cl)C=S  2.46  0.12
C/C(S)=C(/NN)NCl>>CC(=S)C(=N)NN.Cl  0.62  -1.05